Isomers by computed energy, kcal/mol (electronic energies, gas phase; best shapes found)

NCC1=CC[C@@](N)(F)[C@@H]1S  0
N[C@@]1(F)CC[C@]2(CN2)[C@H]1S  10 ± 1
N[C@](F)(C=S)CC[C@H]1CN1  32 ± 1

C=C1NS[C@@H](C)C[C@]1(C)OC  0
CO[C@@]1(C)C[C@H](C)SN2C[C@@H]21  16 ± 1
C=C1[NH+]([S-])C(C)CC1(C)OC  17 ± 1

COc1ccc(COC(=O)O)cc1  0
COC1=CCC2(C=C1)COC(=O)O2  25 ± 1
C=C1C=CC(OC)=CC1OC(=O)O  27 ± 1

C=C1OC(=O)C(C)(N)/C1=C/C  0
C=C=C1[C@@H](C)OC(=O)[C@@]1(C)N  15 ± 1
C=C=C(C=C)C(C)(N)C(=O)O  24 ± 1
CC#CC(C)OC(=O)C(C)=N  27 ± 1
C=C=CC(C)OC(=O)C(C)=N  28 ± 1

C=COC=C=Cc1nsc(=O)[nH]1  0
C[C@@H]1O[C@H]1C1=CN2SC(=O)N=C12  30 ± 1
C[C@@H]1O[C@H]1C1=C[C@@]12N=[S+]C([O-])=N2  61 ± 1

C=C1N(O)CSSNC1(C)F  0
C=C(N=O)C(C)(F)NSSC  17 ± 1
C=C(N(O)CS)C(C)(F)N=S  35 ± 2